Isomers by computed energy, kcal/mol (electronic energies, gas phase; best shapes found)

isomer,energy
C=NCC(Cl)C(=O)O,0.0
C=NC(CCl)C(=O)O,0.2 ± 0.6
O=C(Cl)OCN1CC1,21.6 ± 0.6
O=C(Cl)C1CN1CO,23.6 ± 0.6
O[C@]1(Cl)OCN2C[C@H]21,24.8 ± 0.6

isomer,energy
C=CC/C(C=O)=C\C=O,0.0
O=C1CC=C[C@H]1[C@@H]1CO1,2.3 ± 0.4
C=C/C=C(\C=O)C1CO1,19.0 ± 0.4
C1=CC(C2CO2)=COC1,19.0 ± 0.4
C/C=C\C(=C=O)C1CO1,22.3 ± 0.4
C1=C[C@]2([C@H]3CO3)O[C@@H]2C1,27.7 ± 0.4
C1=C([C@H]2CO2)[C@@H]2C[C@@H]2O1,31.1 ± 0.4
C=C=C/C(=C\O)C1CO1,39.6 ± 0.4
C=C/C=C(\C=O)[CH-][O+]=C,55.8 ± 2.0

isomer,energy
N=C1C=NC(=O)N1,0.0
NC1=C=NC(=O)N1,49.7 ± 0.5
NC1=C=NC(O)=N1,61.6 ± 2.1

isomer,energy
O=C1CC[C@H]2SSC[C@@H]2C1,0.0
C=C1CC(=O)CCC1SS,13.8 ± 0.7
C=C(C)C(CC=C=O)SS,37.7 ± 0.7
C#CC(CCC(=C)O)SS,59.1 ± 0.7

isomer,energy
O=C1OCC[SiH](Cl)CO1,0.0
O=C1OCC([SiH2]Cl)CO1,3.6 ± 0.6
C=C(Cl)[SiH2]COC(=O)O,37.8 ± 0.6
O=C1OC[SiH2]C(Cl)CO1,42.7 ± 0.6
O=COC[C@H](Cl)[Si@@H]1CO1,44.5 ± 0.6
C=[SiH]C(Cl)COC(=O)O,54.8 ± 0.6

isomer,energy
F[C@]12CCC[C@H]1NNC2,0.0
FC1CCC/C=N\NC1,14.6 ± 0.7
C=C1NNCC1(F)CC,15.2 ± 0.6